Isomers, calculated energies in kcal/mol (gas phase, electronic energies; best shapes found; machine-learned potential, ±0.6 kcal/mol)

C=NCC[SiH3]  0
CN1CC1[SiH3]  15
C=[N+](C)[CH-][SiH3]  29
CN(C)[C][SiH3]  40

C[C@H]1CC[C@](C)(Br)S1  0
CC[C@H]1C[C@@](C)(Br)S1  15
C/C=C/CC(C)(S)Br  20

CCC1=NN=CCC1  0
C/C=C1/CCCN=N1  9
C/C=C1/CCC=[NH+][N-]1  17
CC1C2=NN1CCC2  65

C=C[C@]1(CO)N=C(C)[C@H](C)O1  0
C=C1C(CO)=N[C@]1(C)[C@@H](C)O  20
C=C=C(CO)/N=C(/C)C(C)O  31
C=C(C(C)O)N1C(C)=C1CO  71

O=C(O)CC(=O)OCl  0
O=C(C=C(O)O)OCl  7
O=C(O)/C=C(\O)OCl  10
C=C(OCl)OC(=O)O  26

CC1=C(Cl)N(C)C(Br)C1  0
CN/C=C/C(C)=C(/Cl)Br  17
C/N=C/C/C(C)=C(/Cl)Br  19
C=N[C@H]1C[C@@]1(C)[C@@H](Cl)Br  24
C=N[C@H]1C[C@]1(C)[C@H](Cl)Br  25
C=C1C[C@H](NC)[C@@]1(Cl)Br  29